N=CCc1ccc(Cl)cc1 with 5 partners: lowest computed barriers found (gas phase, no zero-point energy; relative to the pair in contact; products in contact; machine-learned potential, ±4 kJ/mol)

| partner | products | barrier (kJ/mol) | reaction energy (kJ/mol) |
|---|---|---|---|
| cyanomethanide | CC#N.[NH-]/C=C/c1ccc(Cl)cc1 | 47 | -66 |
| fluoride | F.[NH-]/C=C/c1ccc(Cl)cc1 | 28 | -1 |
| methoxymethyl cation | C/[NH+]=C/Cc1ccc(Cl)cc1.C=O | 14 | -176 |
| methanethiolate | CS.[NH-]/C=C/c1ccc(Cl)cc1 | 58 | 22 |
| methoxide | CO.N=CCc1[c-]cc(Cl)cc1 | 33 | 30 |